Calculated reactions, lowest barriers found (gas phase, no zero-point energy; from a machine-learned potential, ±9 kJ/mol)

C=C=C1CC(C=C(C)C)=C=N1

| product | reaction energy (kJ/mol) | barrier (kJ/mol) | kind |
|---|---|---|---|
| C=C=C1CC2=CC(C)(C)C2=N1 | -137 | 52 | ring closure (ring of 4) |
| C=C=C=CC(C#N)C=C(C)C | -196 | 189 |  |